Loss of ketene, calculated (gas phase, no zero-point energy; products apart, ions in contact; closed-shell steps only; from a machine-learned potential)

(reaction energy; kcal/mol)
C=C(OC(C)=O)SC → C=C=O.CSC(C)=O: 11.8 ± 0.6
C=C(OC(C)=O)SC → C=C(O)SC.C=C=O: 33.8 ± 0.6
CCC#CC(N)C(C)=O → C=C=O.CCC=C=CN: 27.6 ± 0.6
C#COC(=O)CC=O → C=C=O.O=C=CC=O: -9.6 ± 0.3
CC(=O)OC(=O)/C(C)=C/[O-] → C/C(=C\[O-])C(=O)O.C=C=O: 29.7 ± 0.4
CC(=O)C(=S)C#N → C=C=O.N=C=C=S: 60.9 ± 2.1
C#COC(=C)CCS → C=C=CCS.C=C=O: -3.1 ± 0.6